Calculated start, saddle point and product (electronic energies, gas phase; ±0.6 kcal/mol)

C=C(S)C(C)=C=CC → C/C=C1/CC(S)=C1C (ring closure (ring of 4))

Start (Å)
C -2.091 1.077 -0.509
C -0.930 0.816 -1.119
S -0.287 1.774 -2.460
C -0.048 -0.313 -0.726
C 0.607 -1.130 -1.811
C 0.134 -0.577 0.548
C 0.357 -0.823 1.814
C 1.490 -0.227 2.599
H -2.427 0.433 0.290
H -2.708 1.920 -0.786
H -1.316 2.625 -2.533
H 1.300 -0.521 -2.394
H 1.158 -1.958 -1.376
H -0.142 -1.522 -2.498
H -0.315 -1.495 2.338
H 1.110 0.372 3.426
H 2.116 -1.011 3.024
H 2.107 0.408 1.967

Saddle point (Å), 30.4 kcal/mol above the start
C -1.961 0.819 -0.248
C -0.915 0.807 -1.195
S -0.624 1.980 -2.459
C -0.005 -0.178 -0.802
C 0.995 -0.941 -1.612
C -0.326 -0.327 0.532
C 0.011 -0.495 1.798
C 1.429 -0.414 2.294
H -2.529 -0.087 -0.105
H -2.456 1.744 0.035
H -1.900 2.181 -2.801
H 1.779 -0.274 -1.972
H 1.464 -1.713 -1.006
H 0.534 -1.407 -2.482
H -0.766 -0.668 2.532
H 1.540 0.387 3.026
H 1.725 -1.344 2.782
H 2.119 -0.223 1.474

Product (Å), -10.7 kcal/mol from the start
C -1.744 0.695 -0.126
C -0.926 0.663 -1.404
S -1.244 1.207 -3.024
C 0.174 0.116 -0.827
C 1.513 -0.269 -1.337
C -0.484 0.072 0.489
C -0.181 -0.316 1.729
C 1.129 -0.906 2.150
H -2.630 0.061 -0.120
H -1.991 1.691 0.240
H -2.566 1.331 -2.871
H 2.299 0.311 -0.853
H 1.717 -1.322 -1.145
H 1.575 -0.098 -2.411
H -0.942 -0.203 2.493
H 1.575 -0.328 2.962
H 0.998 -1.923 2.520
H 1.838 -0.935 1.327

Bond lengths, start to saddle to product (Å; atoms in order): C1-C6 2.97, 2.14, 1.53